Calculated relative energies of isomers, kcal/mol (electronic energies, gas phase; best shapes found; from a machine-learned potential)

N#Cc1ccco1  0.0
C=C=C(C#N)C=O  30.5 ± 0.5
N#CC#CCC=O  32.2 ± 0.5
N#CC#C/C=C/O  34.0 ± 0.5
N#CC1=C=CCO1  75.2 ± 0.5

C[C@H]1OC=C(N)[C@@H](Br)C1=S  0.0
C/C=C(/[S-])C(Br)C(=[NH2+])C=O  34.5 ± 2.1
CC(OC=C=N)C(=S)CBr  36.7 ± 0.7

O=C/C(S)=N\O  0.0
O=[NH+]/C([S-])=C/O  19.1 ± 2.0
OCC1=NOS1  22.9 ± 2.0
O=NC(=S)CO  25.8 ± 2.0
C=C(N=O)SO  31.0 ± 2.0

C[C@H]1O[Si@@](O)(Cl)C(=S)[C@H]1C  0.0
CC(=O)/C(C)=C(/S)[SiH](O)Cl  29.1 ± 0.7
CC(=O)[C@H](C)C(=S)[Si@H](O)Cl  32.5 ± 0.7
C[C@@H]1C(=S)[Si@@H](Cl)O[C@]1(C)O  35.9 ± 0.7
C/C(O)=C(\C)C(=S)[SiH](O)Cl  38.1 ± 0.7

C[C@H]1[C@@H](N)P2CN1C(=O)S2  0.0
C=CC(N)P1CN=C(O)S1  10.5 ± 0.7
C[C@@H]1N=CP(SC=O)[C@@H]1N  11.5 ± 0.7
C[C@H]1[C@H]2N[C@]3(O)SP2CN13  16.8 ± 0.7

O=C1SCNC1Cl  0.0
O=CC(Cl)NC=S  13.9 ± 0.5
C=NC(Cl)C(=O)S  19.2 ± 0.5
OC1=C(Cl)NCS1  21.2 ± 0.5

CCC/C=C1\CCO1  0.0
CCCC#CCCO  3.0 ± 0.3
C=C=C(CO)CCC  6.3 ± 0.3

C=C(C)C(C)(F)CN  0.0
C/C(CN)=C(\C)CF  7.6 ± 0.6
C[C@H](CF)[C@@]1(C)CN1  15.0 ± 0.6

CC1=CCNSC1C  0.0
C=C1CN(C)SC1C  10.3 ± 0.6
C=NSC(C)C(=C)C  15.5 ± 0.6
C/C=C(/C)CCN=S  29.4 ± 2.1

C=C1NCC2[SiH2]SC=C12  0.0
Cc1[nH]cc([SiH3])c1C=S  4.0 ± 0.7
CC1=NCC([SiH3])=C1C=S  22.1 ± 0.7
C=C([SiH3])C1=CSCC1=N  24.2 ± 0.7
C=C1NCC([SiH3])=C1C=S  31.9 ± 0.7